Computed reactions, easiest found (gas phase, no zero-point energy; relative to separate molecules)

{
  "reactant": "C=C/C=C/OC.C=CC1CC1",
  "reactions_kcal_mol": [
    {
      "product": "CO[C@@H]1C=CC[C@@H](C2CC2)C1",
      "barrier": 26,
      "reaction_energy": -38,
      "error": 1,
      "type": "[4+2] cycloaddition"
    },
    {
      "product": "C=C=C[C@@H](OC)[C@H](C)C1CC1",
      "barrier": 51,
      "reaction_energy": -7,
      "error": 1,
      "type": "addition"
    }
  ]
}
{
  "reactant": "C=C/C=C\\OC.C=CC=O",
  "reactions_kcal_mol": [
    {
      "product": "CO[C@@H]1C=CCC[C@@H]1C=O",
      "barrier": 21,
      "reaction_energy": -38,
      "error": 1,
      "type": "[4+2] cycloaddition"
    },
    {
      "product": "C=C[C@@H]1CC=C[C@@H](OC)O1",
      "barrier": 25,
      "reaction_energy": -27,
      "error": 1,
      "type": "[4+2] cycloaddition"
    }
  ]
}
{
  "reactant": "C=C/C=C/OC.C=Cc1ccc(Cl)cc1",
  "reactions_kcal_mol": [
    {
      "product": "C=CC1=CC=C(Cl)[C@@H]2CC=C[C@@H](OC)[C@H]12",
      "barrier": 36,
      "reaction_energy": -8,
      "error": 1,
      "type": "[4+2] cycloaddition"
    }
  ]
}
{
  "reactant": "C=C.C=C/C=C\\OC",
  "reactions_kcal_mol": [
    {
      "product": "COC1C=CCCC1",
      "barrier": 26,
      "reaction_energy": -42,
      "error": 1,
      "type": "[4+2] cycloaddition"
    }
  ]
}
{
  "reactant": "C=C/C=C/OC.C=CCN",
  "reactions_kcal_mol": [
    {
      "product": "CO[C@@H]1C=CCC[C@@H]1CN",
      "barrier": 24,
      "reaction_energy": -40,
      "error": 1,
      "type": "[4+2] cycloaddition"
    },
    {
      "product": "CO[C@@H]1C=CC[C@H](CN)C1",
      "barrier": 25,
      "reaction_energy": -40,
      "error": 1,
      "type": "[4+2] cycloaddition"
    },
    {
      "product": "C=C[C@@H](N)[C@H](/C=C\\C)OC",
      "barrier": 45,
      "reaction_energy": -21,
      "error": 2,
      "type": "addition"
    },
    {
      "product": "C=CCNC(/C=C/C)OC",
      "barrier": 67,
      "reaction_energy": -16,
      "error": 1,
      "type": "addition"
    }
  ]
}
{
  "reactant": "C=C/C=C/OC.C=CC(F)(F)F",
  "reactions_kcal_mol": [
    {
      "product": "CO[C@@H]1C=CC[C@@H](C(F)(F)F)C1",
      "barrier": 22,
      "reaction_energy": -44,
      "error": 1,
      "type": "[4+2] cycloaddition"
    },
    {
      "product": "CO[C@@H]1C=CCC[C@H]1C(F)(F)F",
      "barrier": 23,
      "reaction_energy": -41,
      "error": 1,
      "type": "[4+2] cycloaddition"
    }
  ]
}
{
  "reactant": "C=C/C=C\\OC.C=CSC",
  "reactions_kcal_mol": [
    {
      "product": "CO[C@@H]1C=CCC[C@@H]1SC",
      "barrier": 28,
      "reaction_energy": -38,
      "error": 1,
      "type": "[4+2] cycloaddition"
    }
  ]
}
{
  "reactant": "C#CCC=C.C=C/C=C\\OC",
  "reactions_kcal_mol": [
    {
      "product": "C#CC[C@@H]1CC=C[C@H](OC)C1",
      "barrier": 27,
      "reaction_energy": -42,
      "error": 1,
      "type": "[4+2] cycloaddition"
    }
  ]
}
{
  "reactant": "C=CC(=C)OC.C=CC=C",
  "reactions_kcal_mol": [
    {
      "product": "C=CC1(OC)CC=CCC1",
      "barrier": 28,
      "reaction_energy": -36,
      "error": 1,
      "type": "[4+2] cycloaddition"
    },
    {
      "product": "C=C=CCC(C)C(=C)OC",
      "barrier": 46,
      "reaction_energy": -9,
      "error": 1,
      "type": "addition"
    },
    {
      "product": "C=C=C(CC(C)C=C)OC",
      "barrier": 51,
      "reaction_energy": -5,
      "error": 1,
      "type": "addition"
    }
  ]
}
{
  "reactant": "C=CC(=C)OC.C=CCl",
  "reactions_kcal_mol": [
    {
      "product": "COC1=CCCC(Cl)C1",
      "barrier": 25,
      "reaction_energy": -47,
      "error": 1,
      "type": "[4+2] cycloaddition"
    },
    {
      "product": "COC1=CCC(Cl)CC1",
      "barrier": 26,
      "reaction_energy": -43,
      "error": 1,
      "type": "[4+2] cycloaddition"
    },
    {
      "product": "C=C=C(CCCCl)OC",
      "barrier": 42,
      "reaction_energy": -10,
      "error": 1,
      "type": "addition"
    },
    {
      "product": "CO[C@@]12C[C@@H]1CC[C@@H]2Cl",
      "barrier": 59,
      "reaction_energy": -32,
      "error": 2
    }
  ]
}
{
  "reactant": "C=CC(=C)OC.C=CC(N)=O",
  "reactions_kcal_mol": [
    {
      "product": "COC1=CCC(C(N)=O)CC1",
      "barrier": 20,
      "reaction_energy": -44,
      "error": 1,
      "type": "[4+2] cycloaddition"
    },
    {
      "product": "C=CC1(N)CC=C(OC)CO1",
      "barrier": 47,
      "reaction_energy": -5,
      "error": 1,
      "type": "[4+2] cycloaddition"
    },
    {
      "product": "C=CC(=N)OCC(C=C)OC",
      "barrier": 63,
      "reaction_energy": 7,
      "error": 1,
      "type": "addition"
    }
  ]
}
{
  "reactant": "C=CC(=C)OC.C=CCC(=O)O",
  "reactions_kcal_mol": [
    {
      "product": "C=C(OC)C(C)C/C=C/C(=O)O",
      "barrier": 32,
      "reaction_energy": -26,
      "error": 1,
      "type": "addition"
    },
    {
      "product": "C=C=C(CCCCC(=O)O)OC",
      "barrier": 45,
      "reaction_energy": -9,
      "error": 1,
      "type": "addition"
    }
  ]
}